[R]CCCl (loss of hydrogen chloride): calculated barriers against R (electronic energies, gas phase; products apart; closed-shell steps only; lowest routes found; from a machine-learned potential)

R = 4-chlorophenyl: ClCCc1ccc(Cl)cc1 → C=Cc1ccc(Cl)cc1.Cl

R,barrier / kcal/mol,reaction energy / kcal/mol
trimethylsilyl,56.4 ± 0.5,19.5 ± 0.5
2-hydroxyethyl,56.9 ± 0.4,18.3 ± 0.4
isopropenyl,58.0 ± 0.4,14.8 ± 0.4
dihydroxyboryl,58.0 ± 0.4,18.3 ± 0.4
4-aminophenyl,58.9 ± 0.7,16.9 ± 0.7
silyl,59.0 ± 0.3,19.2 ± 0.3
tert-butyl,59.1 ± 0.5,18.4 ± 0.5
vinyl,59.1 ± 0.3,14.9 ± 0.3
dimethylamino,59.2 ± 0.4,12.7 ± 0.4
dimethylphosphino,59.4 ± 0.5,19.0 ± 0.4
phenyl,59.5 ± 0.6,17.1 ± 0.6
4-methylphenyl,59.5 ± 0.7,17.1 ± 0.7
aminomethyl,59.5 ± 0.3,19.9 ± 0.3
4-fluorophenyl,59.7 ± 0.7,16.9 ± 0.7
acetyl,59.9 ± 0.4,18.0 ± 0.4
isopropyl,60.1 ± 0.4,19.1 ± 0.4
ethyl,60.3 ± 0.3,19.1 ± 0.4
formyl,60.4 ± 0.3,16.3 ± 0.3
carbamoyl,60.6 ± 0.4,18.6 ± 0.4
amino,60.6 ± 0.3,14.5 ± 0.3
2-oxopropyl,60.6 ± 0.5,21.0 ± 0.5
4-pyridyl,60.7 ± 0.6,16.9 ± 0.6
methyl,60.7 ± 0.3,18.9 ± 0.3
methoxycarbonyl,60.7 ± 0.5,18.1 ± 0.5
2-furyl,60.8 ± 0.6,15.8 ± 0.6
2-thienyl,60.9 ± 0.6,15.9 ± 0.6
cyclopropyl,61.1 ± 0.4,18.1 ± 0.4
allyl,61.4 ± 0.4,19.8 ± 0.4
propynyl,61.6 ± 0.4,17.1 ± 0.4
methylthio,61.7 ± 0.4,16.7 ± 0.3
benzyl,61.8 ± 0.7,20.2 ± 0.7
methylsulfinyl,62.2 ± 0.5,18.9 ± 0.4
H,62.3 ± 0.2,21.4 ± 0.2
methoxymethyl,62.4 ± 0.4,21.0 ± 0.4
4-chlorophenyl,62.5 ± 0.7,16.9 ± 0.7
hydroxymethyl,62.5 ± 0.4,20.2 ± 0.3
ethynyl,62.5 ± 0.3,17.2 ± 0.3
4-(trifluoromethyl)phenyl,62.9 ± 0.9,16.9 ± 0.9
propargyl,63.0 ± 0.4,20.1 ± 0.4
methoxy,63.0 ± 0.3,13.8 ± 0.3
4-cyanophenyl,63.0 ± 0.8,16.6 ± 0.8
fluoromethyl,63.2 ± 0.4,20.6 ± 0.3
acetamido,63.3 ± 0.5,16.7 ± 0.5
mercapto,63.4 ± 0.3,18.5 ± 0.3
methylsulfonyl,63.4 ± 0.5,20.4 ± 0.5
cyanomethyl,64.6 ± 0.4,19.9 ± 0.4
hydroxy,64.8 ± 0.3,15.5 ± 0.3
nitro,65.3 ± 0.4,18.6 ± 0.4
difluoromethyl,65.5 ± 0.4,20.9 ± 0.4
trifluoromethyl,66.2 ± 0.5,20.9 ± 0.5
acetoxy,66.4 ± 0.5,18.0 ± 0.5
chloro,67.2 ± 0.3,19.5 ± 0.3
bromo,67.3 ± 0.3,20.8 ± 0.3
trifluoromethoxy,67.8 ± 0.6,17.9 ± 0.6
fluoro,68.3 ± 0.3,17.7 ± 0.3